Isomers by computed energy, kJ/mol (gas phase, no zero-point energy; best shapes found; ±2 kJ/mol)

O=CSCCCCl  0
ClC1OCCCS1  24
S=COCCCCl  42
C=CCSC(O)Cl  71
S=CCCOCCl  101
C=CCOC(S)Cl  119

COCC[Se](C)=O  0
[CH2-][Se+](O)CCOC  83
COC[CH-][Se+](C)O  84

Cc1cc(Br)ccn1  0
BrC1=CC=N[C@H]2C[C@@H]12  153
CC1=NC=C=C(Br)C1  303

CC(C)[C@H]1CS[Si@H]1Cl  0
C=C(S[SiH2]Cl)C(C)C  47
CC(C)C1([SiH2]Cl)CS1  90
CC(C)/C(=C\S)[SiH2]Cl  103
CC(C)=C(CS)[SiH2]Cl  109
CC(C)/C(=C/S)[SiH2]Cl  115
CC(C)/C(CS)=[SiH]\Cl  214